Computed reactions, easiest found (gas phase, no zero-point energy; reactants and products apart; closed-shell steps only)

Reactions of N#CCC(=O)/N=C/CO
1. C=C=NC(CO)N=C=O; barrier 40.4 ± 0.6 kcal/mol; ΔE = +16.2 ± 0.6 kcal/mol  ([3,3] sigmatropic shift)
2. N#CC=C=O.N=CCO; barrier 67.8 ± 0.6 kcal/mol; ΔE = +29.0 ± 0.6 kcal/mol
3. N#CC1C(=O)N1CCO; barrier 78.9 ± 2.1 kcal/mol; ΔE = +30.6 ± 0.6 kcal/mol
4. N=C=CC(=O)/N=C/CO; barrier 86.6 ± 0.6 kcal/mol; ΔE = +19.2 ± 0.6 kcal/mol


Reactions of C#CC1(C)CS[SiH2]N(C=C)S1
1. C#CC1(C)CS[SiH]=[N+]([CH-]C)S1; barrier 46.1 ± 0.8 kcal/mol; ΔE = +31.3 ± 0.8 kcal/mol  ([1,4] hydrogen shift)
2. C=CN1SC2=C(C)CS[SiH]1C2; barrier 54.4 ± 0.9 kcal/mol; ΔE = -25.2 ± 0.8 kcal/mol
3. C=CN1S[C@@]2(C)CS[Si@@H]1C2=C; barrier 56.8 ± 0.8 kcal/mol; ΔE = -26.9 ± 0.8 kcal/mol
4. C=C1C(=C)C2(C)CS[SiH2]N1S2; barrier 78.4 ± 0.8 kcal/mol; ΔE = -30.5 ± 0.8 kcal/mol


Reactions of CPONC(=O)Cl
1. CPON=C=O.Cl; barrier 41.0 ± 0.5 kcal/mol; ΔE = +24.0 ± 0.5 kcal/mol  (loss of hydrogen chloride)


Reactions of C/C(Cl)=C(/N)C(Cl)=C=N
1. CC1(Cl)C(=N)C(Cl)=C1N; barrier 22.1 ± 0.7 kcal/mol; ΔE = -14.8 ± 0.6 kcal/mol  (ring closure (ring of 4))
2. C=C(Cl)/C(N)=C(/Cl)C=N; barrier 32.0 ± 0.6 kcal/mol; ΔE = -11.8 ± 0.6 kcal/mol  ([1,5] hydrogen shift)
3. CC(Cl)/C(N)=C(/Cl)C#N; barrier 37.3 ± 0.7 kcal/mol; ΔE = -30.7 ± 0.6 kcal/mol  ([1,5] hydrogen shift)
4. CC1(Cl)N[C]C(Cl)=C1N; barrier 48.7 ± 0.6 kcal/mol; ΔE = +2.9 ± 0.6 kcal/mol  (ring closure (ring of 5))
5. C=C(Cl)C(N)=C=C=N.Cl; barrier 55.3 ± 0.6 kcal/mol; ΔE = +24.3 ± 0.6 kcal/mol  (loss of hydrogen chloride)
6. C/C(Cl)=C(/N)C1(Cl)C=N1; barrier 62.5 ± 0.7 kcal/mol; ΔE = +13.1 ± 0.6 kcal/mol


Reactions of COC/C=C(\N)Cl
1. C=CC(=N)Cl.CO; barrier 32.8 ± 0.5 kcal/mol; ΔE = +9.3 ± 0.5 kcal/mol  (loss of methanol)
2. COCC=C=N.Cl; barrier 47.0 ± 0.5 kcal/mol; ΔE = +24.3 ± 0.5 kcal/mol  (loss of hydrogen chloride)


Reactions of C/N=C/C#C/N=C(\CO)N=O
1. C/N=C/C1=C=NC(N=O)CO1; barrier 79.0 ± 2.1 kcal/mol; ΔE = +9.8 ± 2.2 kcal/mol


Reactions of NC1=C(S)CC1=O
1. [NH3+]C1=C([O-])CC1=S; barrier 21.7 ± 0.5 kcal/mol; ΔE = +17.6 ± 0.5 kcal/mol  ([1,4] hydrogen shift)
2. C=C(S)C(N)=C=O; barrier 28.5 ± 0.5 kcal/mol; ΔE = +10.5 ± 0.5 kcal/mol  (ring opening)
3. [NH2+]=C1C(=O)CC1[S-]; barrier 39.6 ± 0.5 kcal/mol; ΔE = +32.2 ± 0.6 kcal/mol  ([1,2] hydrogen shift)
4. N=C1[C@]2(O)C[C@]12S; barrier 50.9 ± 0.5 kcal/mol; ΔE = +38.8 ± 0.5 kcal/mol
5. NC1=C(O)CC1=S; barrier 51.8 ± 0.5 kcal/mol; ΔE = +5.8 ± 0.5 kcal/mol  ([1,5] hydrogen shift)
6. NC1=C(S)C=C1O; barrier 92.8 ± 0.5 kcal/mol; ΔE = +50.0 ± 0.5 kcal/mol  ([1,3] hydrogen shift)


Reactions of CSC=C(F)F
1. C=[S+][CH-]C(F)F; barrier 55.3 ± 0.5 kcal/mol; ΔE = +26.2 ± 0.4 kcal/mol  ([1,4] hydrogen shift)
2. CSC#CF.F; barrier 86.7 ± 0.4 kcal/mol; ΔE = +43.6 ± 0.4 kcal/mol  (loss of hydrogen fluoride)


Reactions of COCC(C)CS
1. C=C(C)COC.S; barrier 71.5 ± 0.5 kcal/mol; ΔE = +20.2 ± 0.5 kcal/mol  (loss of hydrogen sulfide)
2. C=S.CCCOC; barrier 82.8 ± 0.5 kcal/mol; ΔE = +28.2 ± 0.5 kcal/mol
3. COCC(C)C=S.[H][H]; barrier 85.1 ± 0.5 kcal/mol; ΔE = +35.1 ± 0.5 kcal/mol  (loss of hydrogen)
4. C=O.CC(C)CS; barrier 89.7 ± 2.1 kcal/mol; ΔE = +9.3 ± 0.5 kcal/mol  (loss of formaldehyde)
5. COCCC(C)S; barrier 97.0 ± 0.6 kcal/mol; ΔE = +0.5 ± 0.5 kcal/mol
6. COC(C)CCS; barrier 106.1 ± 0.5 kcal/mol; ΔE = -1.4 ± 0.5 kcal/mol


Reactions of CN1C(=O)C1=S.FC(F)(S)Cl
1. CN1C(=O)C1(S)SC(F)(F)Cl; barrier 30.6 ± 0.9 kcal/mol; ΔE = -12.4 ± 0.8 kcal/mol  (addition)


Reactions of CC(F)(CN)OCO
1. C=O.CC(O)(F)CN; barrier 49.5 ± 0.6 kcal/mol; ΔE = +15.2 ± 0.6 kcal/mol  (loss of formaldehyde)
2. C=C(CN)OCO.F; barrier 51.1 ± 0.6 kcal/mol; ΔE = +23.1 ± 0.6 kcal/mol  (loss of hydrogen fluoride)
3. C=C(F)CN.OCO; barrier 76.7 ± 0.6 kcal/mol; ΔE = +26.0 ± 0.6 kcal/mol
4. C/C(F)=C/N.OCO; barrier 79.7 ± 0.6 kcal/mol; ΔE = +20.9 ± 0.6 kcal/mol
5. CC(F)CN.O=CO; barrier 96.5 ± 0.6 kcal/mol; ΔE = -1.4 ± 0.6 kcal/mol  (loss of formic acid)


Reactions of CO[C@@H]1[C@@H](C)[C@@H](C)O[C@H]1C
1. CC[C@H](OC)[C@@H](C)C(C)=O; barrier 88.3 ± 2.0 kcal/mol; ΔE = -2.7 ± 0.4 kcal/mol
2. CC[C@H](C)[C@@H](OC)C(C)=O; barrier 89.0 ± 2.0 kcal/mol; ΔE = -1.4 ± 0.4 kcal/mol